[1,4] hydrogen shift, calculated reaction energy (gas phase, electronic energies; closed-shell steps only; machine-learned potential)

reaction energy in kcal/mol
CSC(=C=O)OCN → CS/C(=C\[O-])OC=[NH2+]: +17.7 ± 0.6
CC1C2=CP21 → CC1=C2C=[PH]12: +13.5 ± 0.3
C=CN(C)CC(=O)Cl → C/C=[N+](C)\C=C(/[O-])Cl: +9.1 ± 0.6
COC(=O)CN(C)C(C)=O → CO/C([O-])=C\[N+](C)=C(\C)O: +41.6 ± 0.7
CN(C)C1=CCCS1(=O)=O → C=[N+](C)C1=S(=O)([O-])CCC1: +24.2 ± 0.7
C/N=C/C(=S)CSN → C/N=C/C([S-])C[S+]=N: +44.0 ± 2.1
CNC(=O)C#CCl → [CH2-]/[NH+]=C(\O)C#CCl: +51.1 ± 0.5
C#CN(N)CC → C=[C-][N+](=N)CC: +11.9 ± 0.4
C=C=NC(C#CF)CO → CC#[N+][C-](C#CF)CO: +17.9 ± 0.6
CC(=O)/C=C(/[O-])CCO → CC(=O)CC(=O)C[CH-]O: +62.1 ± 0.4
CCC/C=C(/C=N)NO → CCCC/C(C=N)=[NH+]/[O-]: -2.4 ± 0.6
FC1=C(S)C=NCC1 → FC1=C([S-])C=[NH+]CC1: +19.1 ± 0.6